Lowest calculated barriers found (electronic energies, gas phase; reactants and products apart; closed-shell steps only; machine-learned potential)

reactant: N#C/C=C/C(F)(F)F.O=CO
product: N#CCC(OC=O)C(F)(F)F
barrier: 35.9 ± 0.8 kcal/mol
reaction energy: -14.6 ± 0.8 kcal/mol

reactant: N#C/C=C/C(F)(F)F.O=CO
product: N#CC(CC(F)(F)F)OC=O
barrier: 39.3 ± 0.8 kcal/mol
reaction energy: -12.3 ± 0.8 kcal/mol

reactant: N#C/C=C/C(F)(F)F.O=CO
product: N#C[C@H](C=O)[C@@H](O)C(F)(F)F
barrier: 60.4 ± 0.8 kcal/mol
reaction energy: 0.7 ± 0.8 kcal/mol

reactant: N#C/C=C/C(F)(F)F.O=CO
product: N=C=CC(C(=O)O)C(F)(F)F
barrier: 71.8 ± 0.8 kcal/mol
reaction energy: -2.7 ± 0.8 kcal/mol

reactant: C#C/C=C/C#N.C=[N+](C)[O-]
product: C#C[C@H]1CN(C)O[C@@H]1C#N
barrier: 10.5 ± 0.7 kcal/mol
reaction energy: -25.2 ± 0.7 kcal/mol

reactant: C#C/C=C/C#N.C=[N+](C)[O-]
product: CN1CC(/C=C/C#N)=CO1
barrier: 12.9 ± 0.7 kcal/mol
reaction energy: -50.5 ± 0.7 kcal/mol

reactant: Br.CS(=O)/C=C/C#N
product: C[S+](O)[CH-]C(Br)C#N
barrier: 8.5 ± 0.6 kcal/mol
reaction energy: 8.3 ± 0.6 kcal/mol

reactant: Br.CS(=O)/C=C/C#N
product: CS/C=C/C#N.OBr
barrier: 40.2 ± 0.6 kcal/mol
reaction energy: 14.5 ± 0.6 kcal/mol

reactant: N#C/C=C/c1ccc(C#N)cc1.S
product: N#CCC(S)c1ccc(C#N)cc1
barrier: 48.0 ± 2.2 kcal/mol
reaction energy: -16.4 ± 0.9 kcal/mol

reactant: C/C(=C/F)C1CNO1
product: C/C(C=O)=C/F.C=N
barrier: 40.7 ± 2.1 kcal/mol
reaction energy: -32.1 ± 0.6 kcal/mol

reactant: CC(=O)C(F)Cl.CC(C)=CNN
product: CC(C)(/C=N/N)[C@](C)(O)[C@@H](F)Cl
barrier: 17.1 ± 0.9 kcal/mol
reaction energy: -21.6 ± 0.8 kcal/mol

reactant: CC(=O)C(F)Cl.CC(C)=CNN
product: C.CC(C)=CNNC(=O)C(F)Cl
barrier: 64.9 ± 0.8 kcal/mol
reaction energy: -14.8 ± 0.8 kcal/mol

reactant: N=C=C(S)C(=S)CC#CO
product: N=C=C(S)C1(S)CC1=C=O
barrier: 28.4 ± 0.7 kcal/mol
reaction energy: -5.6 ± 0.7 kcal/mol

reactant: C=C1NC1O.N=C(O)O
product: C=C1NC1O.NC(=O)O
barrier: 15.9 ± 0.6 kcal/mol
reaction energy: -18.6 ± 0.6 kcal/mol

reactant: C=C1NC1O.N=C(O)O
product: C[C@]1(NC(=O)O)N[C@@H]1O
barrier: 25.0 ± 0.7 kcal/mol
reaction energy: -50.1 ± 0.6 kcal/mol

reactant: C=C1NC1O.N=C(O)O
product: NC(O)(O)CC1=NC1O
barrier: 30.6 ± 0.6 kcal/mol
reaction energy: -20.4 ± 0.6 kcal/mol

reactant: C=C1NC1O.N=C(O)O
product: C[C@]1(OC(=N)O)N[C@@H]1O
barrier: 32.0 ± 0.6 kcal/mol
reaction energy: -27.2 ± 0.6 kcal/mol

reactant: OCN1CSC1CCl
product: OC/[N+](=C\CCl)C[S-]
barrier: 35.7 ± 0.6 kcal/mol
reaction energy: 18.1 ± 0.6 kcal/mol

reactant: OCN1CSC1CCl
product: C=O.ClCC1NCS1
barrier: 45.0 ± 0.6 kcal/mol
reaction energy: 20.7 ± 0.6 kcal/mol

reactant: OCN1CSC1CCl
product: C=C1SCN1CO.Cl
barrier: 68.4 ± 0.6 kcal/mol
reaction energy: 13.6 ± 0.6 kcal/mol

reactant: Br.N#C/C=C/B(O)O
product: N=C=CC(Br)B(O)O
barrier: 29.1 ± 0.6 kcal/mol
reaction energy: 7.4 ± 0.6 kcal/mol

reactant: Br.N#C/C=C/B(O)O
product: N=C(Br)/C=C/B(O)O
barrier: 31.3 ± 0.6 kcal/mol
reaction energy: -5.0 ± 0.6 kcal/mol

reactant: Br.N#C/C=C/B(O)O
product: C=CC#N.OB(O)Br
barrier: 37.5 ± 0.6 kcal/mol
reaction energy: -13.7 ± 0.6 kcal/mol

reactant: Br.N#C/C=C/B(O)O
product: N#CCC(Br)B(O)O
barrier: 39.4 ± 0.6 kcal/mol
reaction energy: -18.3 ± 0.6 kcal/mol

reactant: Br.N#C/C=C/B(O)O
product: N#CC(Br)CB(O)O
barrier: 41.8 ± 0.7 kcal/mol
reaction energy: -14.6 ± 0.6 kcal/mol

reactant: NC(Cl)c1ccccc1
product: Cl.N=Cc1ccccc1
barrier: 21.2 ± 0.7 kcal/mol
reaction energy: 13.5 ± 0.6 kcal/mol

reactant: NC(Cl)c1ccccc1
product: N=CC1(Cl)C=CC=CC1
barrier: 79.7 ± 0.7 kcal/mol
reaction energy: 32.6 ± 0.6 kcal/mol

reactant: CS/C=C\C#N.P
product: CSC(P)CC#N
barrier: 44.4 ± 2.1 kcal/mol
reaction energy: -21.0 ± 0.5 kcal/mol